Calculated start, saddle point and product (gas phase, electronic energies; ±2 kJ/mol)

CC1BCCCC1 → BCCC/C=C/C

20
reactant, positions in Å
C -0.352 1.558 -1.942
C -0.378 0.739 -0.657
B 0.662 1.142 0.441
C 0.898 0.107 1.588
C -0.211 -0.942 1.639
C -0.386 -1.671 0.301
C -0.231 -0.767 -0.940
H 0.597 1.423 -2.464
H -0.462 2.622 -1.735
H -1.147 1.261 -2.627
H -1.357 0.886 -0.168
H 1.265 2.175 0.396
H 1.051 0.590 2.556
H 1.865 -0.371 1.363
H -1.147 -0.442 1.900
H -0.031 -1.675 2.427
H -1.367 -2.147 0.291
H 0.344 -2.480 0.240
H -0.950 -1.066 -1.706
H 0.755 -0.925 -1.386

20
transition state, 97 kJ/mol above the reactant
C -0.807 1.707 -1.738
C -0.632 0.724 -0.611
B 0.973 0.541 0.017
C 0.899 0.015 1.532
C -0.206 -1.063 1.564
C -0.353 -1.670 0.162
C -0.166 -0.578 -0.862
H -0.053 1.544 -2.507
H -0.699 2.730 -1.384
H -1.791 1.609 -2.200
H -1.272 0.858 0.252
H 1.558 1.482 -0.427
H 0.668 0.807 2.246
H 1.854 -0.412 1.844
H -1.154 -0.608 1.852
H -0.012 -1.849 2.293
H -1.335 -2.128 0.023
H 0.396 -2.444 -0.008
H 0.064 -0.864 -1.880
H 1.487 -0.381 -0.651

20
product, 79 kJ/mol relative to the reactant
C -0.820 1.627 -1.859
C -0.731 0.668 -0.713
B 1.122 0.525 0.056
C 0.955 -0.081 1.540
C -0.258 -1.026 1.586
C -0.385 -1.669 0.210
C -0.280 -0.607 -0.851
H -0.160 1.324 -2.669
H -0.553 2.635 -1.553
H -1.843 1.647 -2.239
H -1.225 0.957 0.206
H 1.121 1.716 -0.100
H 0.854 0.695 2.300
H 1.854 -0.646 1.795
H -1.166 -0.462 1.808
H -0.176 -1.789 2.360
H -1.322 -2.218 0.089
H 0.427 -2.382 0.060
H 0.097 -0.901 -1.821
H 1.911 0.003 -0.688

Bond lengths, start to saddle to product (Å; atoms in order): C2-B3 1.56, 1.73, 2.01; C7-H20 1.09, 1.68, 2.28; B3-H20 2.76, 1.25, 1.20